Computed reactions and their energies (electronic energies, gas phase; products apart; ±2 kJ/mol)

C=CCN1CC1=N
→ C=CCNC1=NC1: reaction energy -14 kJ/mol
→ C=C/C=N/C(=C)N: reaction energy -120 kJ/mol
→ C=CC.N=C1C=N1: reaction energy 103 kJ/mol
→ C=C=C.NC1=NC1: reaction energy 108 kJ/mol
→ C1=C2NCCCN12: reaction energy 104 kJ/mol